Computed reactions, easiest found (electronic energies, gas phase; relative to separate molecules; machine-learned potential, ±0.8 kcal/mol)

reaction, barrier, reaction energy (kcal/mol)
C=C(C)/C=C(\N)CC -> CCC(=N)C=C(C)C | 28.2 | -1.4
C=C(O)P(C)Cl.C=CC=C=C=N -> CP(Cl)C1(O)CCC=CC1=C=N | 16.1 | -58.6
C=C(O)P(C)Cl.C=CC=C=C=N -> CP(Cl)C1(O)CC=CC(=C=N)C1 | 16.1 | -57.3
C=C(O)P(C)Cl.C=CC=C=C=N -> C=CC=C=C(N)CC(=O)P(C)Cl | 23.8 | -36.5